Loss of hydrogen chloride, calculated barrier and reaction energy (gas phase, electronic energies; products apart; closed-shell steps only; ±0.6 kcal/mol)

barrier, reaction energy in kcal/mol
N=N/C(C(=O)Cl)=C(/O)S → Cl.N=NC(=C=O)C(O)=S: 49, 21
BCOCC(C)(Cl)OC → BCOCC(=C)OC.Cl: 36, 20
CC(F)(Cl)CO → C=C(F)CO.Cl: 50, 24
CC(C)C(Cl)C[SiH2]N → CC(C)/C=C\[SiH2]N.Cl: 53, 20
C=C1OCS[C@@H]1[C@@H](N)Cl → C=C1OCS/C1=C\N.Cl: 32, 15
C[C@@H]1CC[C@H]1CCl → C=C1CCC1C.Cl: 62, 20
CC1(Cl)COPN1 → CC1=COPN1.Cl: 29, 16
FC(Cl)C1=NCCC1 → Cl.F/C=C1\CCC=N1: 65, 17
CC/C(=N\C)C(O)(F)Cl → CC/C(=N\C)C(=O)F.Cl: 37, 5
C/C=C/C(C)CCl → C=C(C)/C=C/C.Cl: 59, 13